Lowest calculated barriers found (gas phase, no zero-point energy; products apart; closed-shell steps only; machine-learned potential)

product, barrier, reaction energy (kcal/mol)

N=C(CS)C(F)(F)F
F.N=C1CSC1(F)F	71.6 ± 2.1	+19.8 ± 0.6  (loss of hydrogen fluoride)
C/C(=N\S)C(F)(F)F	83.1 ± 2.1	+5.2 ± 0.6
FC1(F)NC1(F)CS	85.2 ± 0.6	+25.5 ± 0.6
CS.N#CC(F)(F)F	102.3 ± 0.6	+18.7 ± 0.6  (loss of methanethiol)

---

C#CCC(=N)C(=C)C
C=C(C)C#N.C=C=C	45.2 ± 0.6	+8.8 ± 0.6
C#C/C=C(\N)C(=C)C	66.1 ± 0.6	-3.6 ± 0.6  ([1,3] hydrogen shift)
C=C1CC(C(=C)C)=N1	89.7 ± 0.7	-7.5 ± 0.6
C#CC.C=C(C)C#N	98.4 ± 0.6	+7.4 ± 0.6

---

N=CCB(O)O
C=CN.O=BO	44.6 ± 0.4	+34.0 ± 0.4
C=CNB(O)O	51.6 ± 0.5	-13.0 ± 0.4  ([1,3] shift of a group)
CC=N.O=BO	76.7 ± 0.4	+31.1 ± 0.4
OB1CC(O)N1	78.4 ± 0.4	+27.3 ± 0.4
C=C=N.OBO	82.4 ± 0.4	+44.8 ± 0.4

---

CSCC(=N)B(O)O
C=C(N)B(O)O.C=S	42.6 ± 0.6	+28.6 ± 0.6
C=C=N.CSB(O)O	71.7 ± 0.6	+20.7 ± 0.6
CSCC=N.O=BO	77.3 ± 0.6	+28.8 ± 0.6
N=CCSCB(O)O	85.7 ± 0.6	+5.3 ± 0.6

---

N=C(CCO)Cc1ccncc1
C=C1C=CN=CC1.N#CCCO	59.8 ± 0.8	+36.5 ± 0.8
N/C(=C/c1ccncc1)CCO	62.6 ± 0.8	-0.3 ± 0.8  ([1,3] hydrogen shift)
[NH-]/C(=C\CO)CC1=CC=[N+]=CC1	71.6 ± 2.2	+67.2 ± 2.2  ([1,5] hydrogen shift)
C=O.CC(=N)Cc1ccncc1	95.3 ± 0.8	+17.6 ± 0.8  (loss of formaldehyde)
OCCC1=NC2(C=CN=CC2)C1	97.6 ± 0.9	+35.8 ± 0.8
Cc1ccncc1.N#CCCO	98.3 ± 0.9	+4.8 ± 0.8

---

CC(C)(C)CC(=N)CC(=O)O
C=C(N)CC(C)(C)C.O=C=O	16.7 ± 0.8	-1.2 ± 0.8  (loss of carbon dioxide)
C=C(C)C.C=C(N)CC(=O)O	65.6 ± 0.8	+25.1 ± 0.8
CC(C)(C)/C=C1\CC(O)(O)N1	74.3 ± 0.8	+31.9 ± 0.8
CC(=N)CC(C)(C)C.O=C=O	76.6 ± 0.8	-4.8 ± 0.8  (loss of carbon dioxide)
CC(=O)O.CC(C)(C)CC#N	90.5 ± 0.8	+2.7 ± 0.8  (loss of acetic acid)
CC(C)(C)C.N#CCC(=O)O	103.1 ± 0.8	+9.9 ± 0.8

---

N=C(CC1CCC1)C(N)=O
N=C(O)C(=N)CC1CCC1	51.9 ± 0.7	+16.2 ± 0.7  ([1,3] hydrogen shift)
N=C1C[C@@H]2CC[C@@H]2[C@]1(N)O	89.5 ± 0.7	+9.7 ± 0.7
N=C=O.N=CCC1CCC1	90.7 ± 0.7	+21.8 ± 0.7  (loss of isocyanic acid)
CC1CCC1.N#CC(N)=O	103.5 ± 0.7	+18.0 ± 0.7

---

CC(C)=N
C=C(C)N	67.5 ± 0.3	+3.8 ± 0.3  ([1,3] hydrogen shift)
C.CC#N	99.3 ± 0.4	+3.0 ± 0.3  (loss of methane)
CC1=NC1.[H][H]	109.7 ± 2.0	+59.1 ± 0.3  (loss of hydrogen)

---

N#CC(=N)C[SiH3]
N#CC(=[NH2+])C[SiH2-]	48.2 ± 0.4	+30.3 ± 0.5  ([1,4] hydrogen shift)
C=C=N.N#C[SiH3]	59.1 ± 0.4	+24.3 ± 0.4
N#C/C(N)=C/[SiH3]	61.2 ± 0.4	-0.8 ± 0.4  ([1,3] hydrogen shift)
N#CC1C[SiH2]N1	74.2 ± 0.5	-13.7 ± 0.4
C=C([NH-])C#[N+][SiH3]	76.0 ± 0.5	+45.4 ± 0.4  ([1,4] shift of a group)
C[SiH3].N#CC#N	105.8 ± 0.4	+14.8 ± 0.4

---

CS(=O)(=O)C(=N)CS
CS(=O)(=O)C1(N)CS1	59.9 ± 0.6	+0.7 ± 0.6
C=S(=O)(O)C(=N)CS	64.8 ± 0.6	+43.7 ± 0.6  ([1,3] hydrogen shift)
CS(=O)(O)=C1CSN1	79.9 ± 0.6	+68.7 ± 0.6
CS.CS(=O)(=O)C#N	100.9 ± 0.6	+22.4 ± 0.6  (loss of methanethiol)

---

CCC(=N)C[SiH3]
C=C(CC)N[SiH3]	27.3 ± 0.4	-9.0 ± 0.4  ([1,3] shift of a group)
CC/C(N)=C/[SiH3]	59.1 ± 0.4	+1.0 ± 0.4  ([1,3] hydrogen shift)
CCC(=[NH2+])C[SiH2-]	63.1 ± 0.4	+30.5 ± 0.5  ([1,4] hydrogen shift)
C/C=C(/N)C[SiH3]	66.7 ± 0.4	+4.3 ± 0.4  ([1,3] hydrogen shift)
N=C1CC[SiH2]C1.[H][H]	83.3 ± 0.4	+15.3 ± 0.4  (loss of hydrogen)
CCC#N.C[SiH3]	90.1 ± 0.4	+4.2 ± 0.4
CC(=N)CC[SiH3]	95.0 ± 0.4	+0.6 ± 0.4
CC.N#CC[SiH3]	100.7 ± 0.5	+5.8 ± 0.4  (loss of ethane)

---

N=C(N)CCF
NC(N)=CCF	59.0 ± 0.4	+7.5 ± 0.4  ([1,3] hydrogen shift)
C=CC(=N)N.F	61.5 ± 0.4	+12.2 ± 0.4  (loss of hydrogen fluoride)
N.N#CCCF	65.4 ± 0.4	+10.6 ± 0.4  (loss of ammonia)
NC1(N)CC1F	70.1 ± 0.4	+25.3 ± 0.4
N.N=C=CCF	79.5 ± 0.4	+36.1 ± 0.4  (loss of ammonia)
C=C.N=C(N)F	87.2 ± 0.4	+19.2 ± 0.4  (loss of ethylene)
NC1(F)CCN1	87.9 ± 0.5	+12.6 ± 0.4
C=C(N)NCF	95.9 ± 0.4	+10.4 ± 0.4  ([1,3] shift of a group)
CCF.N=C=N	98.1 ± 0.4	+21.6 ± 0.4
CCF.N#CN	106.1 ± 0.4	+18.1 ± 0.4